Computed reactions, easiest found (gas phase, electronic energies; products apart; closed-shell steps only; from a machine-learned potential)

**C=C(C)[C@@H](O)[C@@H](C)CCN**
1. C=CCCN.CC(C)=CO; activation energy 60.8 ± 0.7 kcal/mol, ΔE = 21.4 ± 0.7 kcal/mol
2. C[C@@H](CCN)[C@@H]1OC1(C)C; activation energy 66.5 ± 0.7 kcal/mol, ΔE = 5.0 ± 0.7 kcal/mol
3. C=C[C@H](C)[C@H](O)C(=C)C.N; activation energy 74.9 ± 0.7 kcal/mol, ΔE = 14.2 ± 0.7 kcal/mol  (loss of ammonia)
4. C=C(C)/C=C(\C)CCN.O; activation energy 76.6 ± 0.7 kcal/mol, ΔE = 10.5 ± 0.7 kcal/mol  (loss of water)
5. C=CC.CC(C=O)CCN; activation energy 91.0 ± 0.7 kcal/mol, ΔE = 13.9 ± 0.7 kcal/mol  (loss of propene)
6. C#CC.CC(CO)CCN; activation energy 113.5 ± 0.8 kcal/mol, ΔE = 37.5 ± 0.7 kcal/mol
7. C/C(=C/O)CCN.C=CC; activation energy 113.8 ± 0.7 kcal/mol, ΔE = 17.4 ± 0.7 kcal/mol  (loss of propene)

**CC(=O)Cc1ccc[nH]1**
1. CC(=O)CC1C=CC=N1; activation energy 49.4 ± 0.6 kcal/mol, ΔE = 16.1 ± 0.6 kcal/mol  ([1,5] hydrogen shift)
2. C=C(O)Cc1ccc[nH]1; activation energy 69.0 ± 0.6 kcal/mol, ΔE = 11.7 ± 0.6 kcal/mol  ([1,3] hydrogen shift)
3. CC1=C[C@@H]2NC=C[C@@H]2O1; activation energy 69.8 ± 0.6 kcal/mol, ΔE = 23.3 ± 0.6 kcal/mol
4. C[C@@H]1C=C2NC=C[C@H]2O1; activation energy 76.9 ± 0.6 kcal/mol, ΔE = 37.1 ± 0.6 kcal/mol
5. C=C=O.Cc1ccc[nH]1; activation energy 90.2 ± 0.6 kcal/mol, ΔE = 29.0 ± 0.6 kcal/mol  (loss of ketene)
6. C.O=C1CC2=CC=CN12; activation energy 93.0 ± 0.6 kcal/mol, ΔE = 32.0 ± 0.6 kcal/mol  (loss of methane)

**C1=CC2CN=C1C2**
1. C=NC1=CC=CC1; activation energy 18.6 ± 0.6 kcal/mol, ΔE = -62.2 ± 0.5 kcal/mol  (ring opening)
2. C=C1C2C=CCN12; activation energy 36.1 ± 2.1 kcal/mol, ΔE = -34.5 ± 0.5 kcal/mol  ([3,3] sigmatropic shift)
3. C1=NC2=CCC1C2; activation energy 49.2 ± 0.5 kcal/mol, ΔE = -2.4 ± 0.5 kcal/mol  ([1,5] hydrogen shift)
4. C1=CC2CNC=1C2; activation energy 58.2 ± 0.5 kcal/mol, ΔE = 19.2 ± 0.5 kcal/mol  ([1,3] hydrogen shift)
5. C1=CC2C=C1NC2; activation energy 60.8 ± 2.1 kcal/mol, ΔE = 19.5 ± 2.1 kcal/mol  ([1,3] hydrogen shift)